Lowest calculated barriers found (electronic energies, gas phase; relative to separate molecules; products in contact; machine-learned potential)

Start: O=C1C=C(Cl)C(=O)O1.S
1. O=C1OC(O)(S)C=C1Cl; barrier 38.2 ± 0.7 kcal/mol   reaction energy -0.5 ± 0.6 kcal/mol
2. O=C1C=C(Cl)C(O)(S)O1; barrier 40.6 ± 0.6 kcal/mol   reaction energy -3.0 ± 0.6 kcal/mol
3. O=C(S)/C=C(/Cl)C(=O)O; barrier 42.7 ± 0.6 kcal/mol   reaction energy -2.7 ± 0.6 kcal/mol
4. O=C1C=C(Cl)C(O)=[O+]1.[SH-]; barrier 50.0 ± 2.1 kcal/mol   reaction energy +48.7 ± 2.1 kcal/mol
5. O=C1OC(=O)[C@H](Cl)[C@H]1S; barrier 53.4 ± 0.7 kcal/mol   reaction energy -14.3 ± 0.6 kcal/mol
6. O=C(O)/C=C(/Cl)C(=O)S; barrier 56.5 ± 0.7 kcal/mol   reaction energy -3.1 ± 0.6 kcal/mol
7. O=C1OC(O)=CC1(S)Cl; barrier 57.3 ± 0.6 kcal/mol   reaction energy +3.7 ± 0.6 kcal/mol